Easiest reactions found, calculated (gas phase, electronic energies; products apart; closed-shell steps only; from a machine-learned potential, ±0.6 kcal/mol)

reaction, reaction energy, barrier (kcal/mol)
COC1(C)CCCN=C1N>>COC1(C)CCCNC1=N,2.9,52.3
COC1(C)CCCN=C1N>>C=O.CC1=C(N)NCCC1,20.2,59.5
COC1(C)CCCN=C1N>>CC1=CCCN=C1N.CO,14.9,68.0
COC1(C)CCCN=C1N>>C=C.C=N/C(N)=C(/C)OC,59.2,74.5
COC1(C)CCCN=C1N>>C.COC1=C(N)N=CCC1,25.6,82.3
COC1(C)CCCN=C1N>>CNC1=NCCCC1(C)O,-5.4,87.2
COC1(C)CCCN=C1N>>C=C[C@@](C)(OC)[C@H](N)N=C,36.7,101.5
C#C[C@@]1(C=O)CC[C@H]1C>>C=C=C(C=O)CCC=C,-6.7,39.1
C=C(C)C(=O)CCSC>>CSCCC1=C(C)CO1,27.4,57.0
C=C(C)C(=O)CCSC>>C=C(C)/C(O)=C/CSC,6.5,73.4
C=C(C)C(=O)CCSC>>CSC[C@@H]1C[C@H](C)C1=O,4.3,81.0
C=C(C)C(=O)CCSC>>CC1CCSCCC1=O,-15.9,84.4
C=C(C)C(=O)CCSC>>CS[C@@H]1CC(=O)[C@@H](C)C1,-14.8,94.4
C=C(C)C(=O)CCSC>>CS[C@@H]1CC(=O)[C@H](C)C1,-15.6,96.8
CCC(C)(C=N)N(C)O>>C=NC(C)(C=N)CC.O,-22.3,60.3
CCC(C)(C=N)N(C)O>>CC/C(C)=N/C.N=CO,-28.4,60.5
CCC(C)(C=N)N(C)O>>CCC(C)(C=N)[NH+](C)[O-],14.5,68.2
CC1=CNC1(C)P(C)CO>>C/C(C=N)=C(/C)P(C)CO,-13.7,32.3
CC1=CNC1(C)P(C)CO>>C=PCO.CC1=C(C)NC1,30.9,54.8
CC1=CNC1(C)P(C)CO>>CC1=CNC(C)=P1(C)CO,1.9,59.6
CC1=CNC1(C)P(C)CO>>CC1=NCC1(C)P(C)CO,-8.6,71.4
CC1=CNC1(C)P(C)CO>>C.CC1=CN=C1P(C)CO,42.9,89.0
CC1(/N=C(\F)Br)CO1>>CC1=NC(F)(Br)OC1,-32.6,46.9
CC1(/N=C(\F)Br)CO1>>C=C(CO)/N=C(\F)Br,-7.8,59.0
CC1(/N=C(\F)Br)CO1>>CC1=NC(F)(Br)CO1,-36.5,65.0
CC1(/N=C(\F)Br)CO1>>C=C1CO1.N=C(F)Br,28.8,76.5